Lowest calculated barriers found (electronic energies, gas phase)

O[C@H]1OC[C@H]2C[C@H]21

| product | barrier (kcal/mol) | reaction energy (kcal/mol) |
|---|---|---|
| O=C[C@@H]1C[C@@H]1CO | 44.2 ± 0.3 | 3.3 ± 0.3 |
| CC1=CC(O)OC1 | 68.4 ± 2.0 | -9.6 ± 0.3 |
| O=COCC1CC1 | 78.9 ± 0.3 | -5.8 ± 0.3 |